Computed reactant, transition state and product (electronic energies, gas phase; ±0.6 kcal/mol)

C#CN(C)C(O)(C#N)CN → C=C=NC.N#CC(=O)CN

Reactant (Å):
C -2.06 0.85 -1.53
C -1.31 0.13 -0.92
N -0.46 -0.67 -0.24
C -1.06 -1.94 0.20
C 0.34 0.04 0.76
O -0.43 0.51 1.84
C 1.31 -0.91 1.34
N 2.06 -1.64 1.82
C 1.10 1.19 0.09
N 1.93 0.69 -0.98
H -2.70 1.47 -2.11
H -0.26 -2.63 0.48
H -1.73 -1.80 1.04
H -1.60 -2.36 -0.64
H -1.05 1.16 1.48
H 1.72 1.64 0.86
H 0.35 1.93 -0.21
H 2.57 1.40 -1.30
H 1.37 0.40 -1.77

Transition state (Å), 32.3 kcal/mol above it:
C -2.40 1.00 -0.35
C -1.59 0.11 -0.72
N -0.54 -0.59 -0.59
C -0.68 -2.04 -0.39
C 0.27 0.40 0.87
O -0.66 1.00 1.52
C 0.85 -0.75 1.57
N 1.30 -1.63 2.17
C 1.23 1.23 0.06
N 2.15 0.40 -0.69
H -3.08 1.74 -0.73
H 0.30 -2.49 -0.30
H -1.27 -2.27 0.50
H -1.18 -2.46 -1.26
H -1.66 1.11 0.79
H 1.79 1.83 0.78
H 0.61 1.92 -0.53
H 2.95 0.93 -0.99
H 1.69 0.02 -1.50

Product (Å), at -9.1 kcal/mol:
C -2.48 0.90 -0.29
C -1.60 -0.02 -0.59
N -0.69 -0.79 -0.87
C -0.85 -2.24 -0.73
C 0.74 0.75 1.42
O -0.13 1.25 2.08
C 1.18 -0.63 1.71
N 1.45 -1.72 2.00
C 1.44 1.46 0.28
N 2.14 0.52 -0.58
H -3.18 1.24 -1.04
H -0.08 -2.60 -0.04
H -1.83 -2.52 -0.37
H -0.67 -2.70 -1.70
H -2.51 1.30 0.71
H 2.17 2.12 0.75
H 0.69 2.09 -0.20
H 2.82 0.99 -1.15
H 1.48 0.05 -1.18

Changing bonds at start, saddle and product (Å; atoms numbered as listed): N3–C5 1.46, 1.94, 3.11; O6–H15 0.96, 1.25, 2.75; C1–H15 3.19, 1.36, 1.08


CC1=CC(Cl)(Br)C1 → C=C(C)/C=C(/Cl)Br (ring opening)

Reactant (Å):
C 0.68 1.51 -1.00
C 0.21 0.39 -0.14
C 0.21 0.15 1.18
C -0.48 -1.17 1.02
Cl 0.46 -2.59 1.54
Br -2.25 -1.25 1.83
C -0.49 -0.91 -0.51
H -0.15 1.94 -1.56
H 1.41 1.14 -1.73
H 1.14 2.29 -0.40
H 0.56 0.66 2.06
H 0.10 -1.62 -1.08
H -1.49 -0.81 -0.93

Transition state (Å), 41.2 kcal/mol above it:
C 0.24 1.66 -0.84
C 0.21 0.28 -0.26
C 0.51 -0.10 1.03
C -0.26 -1.27 1.26
Cl 0.44 -2.53 2.23
Br -2.16 -1.20 1.54
C -0.27 -0.88 -0.91
H -0.76 2.09 -0.81
H 0.58 1.66 -1.87
H 0.89 2.30 -0.25
H 1.21 0.32 1.74
H 0.33 -1.77 -0.91
H -1.04 -0.83 -1.68

Product (Å), at -1.2 kcal/mol:
C 0.43 1.56 -0.61
C 0.07 0.12 -0.44
C 0.44 -0.45 0.86
C -0.30 -1.22 1.67
Cl 0.32 -1.76 3.19
Br -2.06 -1.76 1.34
C -0.50 -0.60 -1.41
H -0.10 2.18 0.12
H 0.17 1.91 -1.61
H 1.50 1.72 -0.46
H 1.42 -0.18 1.25
H -0.73 -1.65 -1.28
H -0.75 -0.15 -2.36

Bond lengths, start to saddle to product (Å; atoms in order): C4–C7 1.55, 2.21, 3.15